Calculated barriers for different R in [R]C1CO1 with hydroxyborane (electronic energies, gas phase; relative to separate molecules; lowest routes found)

R = methoxymethyl: BO.COCC1CO1 → COCC(C)OBO

| R | barrier (kcal/mol) | reaction energy (kcal/mol) |
|---|---|---|
| 4-fluorophenyl | 36.8 ± 0.9 | -77.9 ± 0.8 |
| methylsulfonyl | 37.1 ± 0.7 | -81.5 ± 0.6 |
| methyl | 37.2 ± 0.5 | -78.1 ± 0.4 |
| difluoromethyl | 37.6 ± 0.6 | -80.2 ± 0.6 |
| methoxymethyl | 38.1 ± 0.6 | -80.7 ± 0.6 |
| H | 39.0 ± 0.4 | -80.1 ± 0.3 |
| 2-hydroxyethyl | 41.2 ± 0.6 | -77.5 ± 0.6 |